Calculated reactions (electronic energies, gas phase; closed-shell steps only; ±0.7 kcal/mol)

product, barrier (kcal/mol)

Reactions of C=C(F)C(C)C(=C)N(C)C
[CH-]=C(C(C)C(=C)F)[NH+](C)C	68.5
C=C(F)/C(C)=C(/C)N(C)C	69.1
C#CC(C)C(=C)N(C)C.F	81.3
C=C1[C@H](C)[C@@](C)(F)CN1C	88.0